Calculated relative energies of isomers, kcal/mol (electronic energies, gas phase; best shapes found; from a machine-learned potential, ±0.8 kcal/mol)

isomer,energy
NC(=O)C1=C(N)CCC(=O)S1,0
N=C1CCC(=O)S/C1=C(\N)O,11
NC(=O)C1=C(N)CC=C(O)S1,16
N=C(O)C1SC(=O)CCC1=N,23
NC(=O)C(=S)/C(N)=C\CC=O,38